Loss of hydrogen chloride, calculated (gas phase, electronic energies; products apart; closed-shell steps only; from a machine-learned potential, ±3 kJ/mol)

(barrier, reaction energy; kJ/mol)
CC1(C(=O)Cl)OC=NPC1=O | CC12OC=NP(C1=O)C2=O.Cl | 243 | 116
CC[C@](C)(Cl)[C@@H](CO)[C@@H](C)O | CC/C(C)=C(/CO)C(C)O.Cl | 206 | 77
O/C=N\BC(O)Cl | Cl.O=CB/N=C/O | 152 | 102
CC#CC(Cl)(Cl)ONC=O | C=C=C=C(Cl)ONC=O.Cl | 193 | 100
CN(CO)NCCl | C=NN(C)CO.Cl | 119 | 44
C[C@H]1CC[C@H](Cl)SC1 | CC1CC=CSC1.Cl | 185 | 66
CC(CS)C(C)(C)Cl | CC(C)=C(C)CS.Cl | 215 | 79
CB[C@H](C)[C@](C)(Cl)CC | CB/C(C)=C(\C)CC.Cl | 179 | 66
Cl[C@H]1[C@@H]2[SiH2][C@@H]2N[C@@H]1Br | BrC1=C[C@@H]2[SiH2][C@@H]2N1.Cl | 209 | 83
CCC(Cl)(Cl)C(N)(Cl)CN | CCC(Cl)(Cl)C(=N)CN.Cl | 119 | 61
C[C@H](N)/C(=C(\N)O)[C@H](N)Cl | CC(N)/C(=C/N)C(=N)O.Cl | 268 | 31
C/N=C(\OC)C(C)(Cl)CCl | C=N/C(OC)=C(/C)CCl.Cl | 264 | 82